Isomers by computed energy, kJ/mol (electronic energies, gas phase; best shapes found; machine-learned potential, ±1.8 kJ/mol)

| isomer | energy |
|---|---|
| SCC1CCS1 | 0 |
| CCSC1CS1 | 3 |
| C=C(S)SCC | 8 |
| CCSCC=S | 10 |
| CCS/C=C/S | 11 |